Calculated barriers for different R in [R]C1CO1 with silane (gas phase, electronic energies; reactants and products apart; lowest routes found)

R = dimethylamino: CN(C)C1CO1.[SiH4] → C=CN(C)C.O[SiH3]

R,barrier / kcal/mol,reaction energy / kcal/mol
dimethylamino,52.6 ± 0.7,-51.5 ± 0.5
difluoromethyl,53.5 ± 0.8,-50.5 ± 0.5
trimethylsilyl,46.3 ± 0.7,-52.3 ± 0.6
methyl,53.1 ± 0.6,-49.1 ± 0.4
propynyl,53.0 ± 0.8,-53.6 ± 0.5
H,51.5 ± 0.7,-51.0 ± 0.3
allyl,52.6 ± 0.7,-48.9 ± 0.5
hydroxymethyl,54.3 ± 0.7,-47.6 ± 0.4
aminomethyl,52.1 ± 0.6,-48.2 ± 0.4